Loss of fluoromethane, calculated (electronic energies, gas phase; closed-shell steps only; machine-learned potential)

barrier in kcal/mol
- CCSC(F)(OC)N(C)[SiH3] → CCS/C(=N/[SiH3])OC.CF: 91.9 ± 0.7
- CC(C=O)N(C)CF → C=NC(C)C=O.CF: 93.9 ± 2.1
- O[C@@H](CF)[C@@H](O)OS → CF.O=CC(O)OS: 94.8 ± 0.6
- CCC(F)CN → C=CCN.CF: 110.2 ± 0.5